Computed reactions and their energies (gas phase, no zero-point energy; reactants and products apart; closed-shell steps only)

# C=C=CC1CN1.CC(=O)SN=O
  C[C@](O)(CC#C[C@@H]1CN1)SN=O   reaction energy -11.9 ± 0.9 kcal/mol
  C=C(/C=C1\CN1)C(C)(O)SN=O   reaction energy -13.2 ± 0.8 kcal/mol
  C=C=CC1CN1C(C)=O.O=NS   reaction energy -5.6 ± 0.9 kcal/mol

* * *

# C/C(F)=C\N.CSC(C)(Cl)Cl
  CC(F)([CH-][NH3+])CSC(C)(Cl)Cl   reaction energy 32.0 ± 0.8 kcal/mol

* * *

# CCP1CCC1C(N)=S
  CCP1CCC1C(=N)S   reaction energy 11.7 ± 0.6 kcal/mol
  C=CC(N)=S.C=PCC   reaction energy 32.9 ± 0.6 kcal/mol
  CCP1CC/C1=C(/N)S   reaction energy 15.9 ± 0.6 kcal/mol
  C=C.CC/P=C/C(N)=S   reaction energy 31.7 ± 0.6 kcal/mol
  CCPCCC1SC1=N   reaction energy 25.3 ± 0.6 kcal/mol
  CCP(CC)C1SC1=N   reaction energy 19.4 ± 0.6 kcal/mol

* * *

# C=C=C/C(CC)=C(\C)O
  C=C/C=C(/CC)C(=C)O   reaction energy -11.8 ± 0.4 kcal/mol
  C=C=CC(CC)C(C)=O   reaction energy -7.7 ± 0.4 kcal/mol
  C=C1C=C(CC)C(O)C1   reaction energy -27.4 ± 0.4 kcal/mol

* * *

# C[C@H]1[C@@H]2O[C@]2(Br)C1(C)C
  C[C@H]1[C@@H](C(=O)Br)C1(C)C   reaction energy -32.8 ± 0.6 kcal/mol
  C[C@H]1[C@@H](Br)C(=O)C1(C)C   reaction energy -28.4 ± 0.6 kcal/mol
  CC1C=[O+][C-](Br)C1(C)C   reaction energy 19.0 ± 0.6 kcal/mol
  CC1C(Br)=C(O)C1(C)C   reaction energy -18.5 ± 0.6 kcal/mol

* * *

# O=C1C[C@](F)(CO)[C@@]1(S)Cl
  OC[C@@]1(F)C[C@@]2(O)S[C@@]12Cl   reaction energy 10.8 ± 0.7 kcal/mol
  Cl.O=C1CC(F)(CO)C1=S   reaction energy 16.0 ± 0.7 kcal/mol
  O=C1C[C@@](F)([C@@H](S)Cl)CO1   reaction energy -29.1 ± 0.7 kcal/mol
  F.O=C1C=C(CO)C1(S)Cl   reaction energy 12.7 ± 0.7 kcal/mol
  C[C@](F)(CO)[C@]1(Cl)SC1=O   reaction energy -2.7 ± 0.7 kcal/mol
  O[C@]12C[C@](F)(CO1)[C@@]2(S)Cl   reaction energy 8.6 ± 0.7 kcal/mol
  C[C@]1(F)COC(=O)[C@]1(S)Cl   reaction energy -28.7 ± 0.7 kcal/mol